Calculated barriers (electronic energies, gas phase; from a machine-learned potential, ±0.6 kcal/mol)

C[C@]1(N)CO[C@@]1(C)O

| product | barrier (kcal/mol) |
|---|---|
| CC(=O)C(C)(N)CO | 39 |
| C=C(C)N.CC(=O)O | 58 |
| C/C(N)=C(\C)O.C=O | 59 |
| C=C1OCC1(C)N.O | 65 |
| C[C@]1([NH3+])[CH-]O[C@@]1(C)O | 75 |
| COC(C)(O)C(C)=N | 92 |